Lowest calculated barriers found (gas phase, no zero-point energy; relative to separate molecules; machine-learned potential, ±0.8 kcal/mol)

product, barrier, reaction energy (kcal/mol)

Start: C=C(C)CN=C=O.c1c[nH]cn1
C/C(=C/N=C=O)CC1CNC=N1	45	-7  (addition)

* * *

Start: CCCN=C=O.c1c[nH]cn1
CCCN1C(=O)[C@H]2N=C[C@@H]1N2	44	14  ([4+2] cycloaddition)
CC/C=N\C(=O)C1CN=CN1	45	7  (addition)
CCC/N=C(/O)n1ccnc1	51	0  (addition)
CC[C@H](N=C=O)[C@@H]1C=NCN1	68	5  (addition)
O=C=NCCCC1C=NCN1	71	7  (addition)

* * *

Start: CN=C=O.c1c[nH]cn1
CN1C(=O)[C@H]2C=N[C@@H]1N2	40	11  ([4+2] cycloaddition)
CNC(=O)C1C=NC=N1	42	-4  (addition)
CN1C(=O)[C@H]2N=C[C@@H]1N2	44	14  ([4+2] cycloaddition)
C/N=C1/O[C@H]2N=C[C@@H]1N2	44	29  ([4+2] cycloaddition)
C=NC(=O)C1CN=CN1	46	11  (addition)
C/N=C1/O[C@H]2C=N[C@@H]1N2	47	31  ([4+2] cycloaddition)
C/N=C(/O)n1ccnc1	51	0  (addition)
C/N=C(/O)C1C=NC=N1	53	15  (addition)
C=NC(=O)C1CNC=N1	54	12  (addition)

* * *

Start: O=C=NCCF.c1c[nH]cn1
FCC/N=C1\O[C@H]2C=N[C@@H]1N2	41	28  ([4+2] cycloaddition)
O=C(NCCF)n1ccnc1	45	-19  (addition)
O=C(/N=C\CF)C1CN=CN1	45	10  (addition)
O=C(/N=C/CF)C1CN=CN1	46	10  (addition)
O=C(/N=C/CF)C1CNC=N1	52	10  (addition)
O/C(=N/CCF)C1C=NC=N1	53	13  (addition)
O=C(/N=C/CF)N1C=CNC1	53	14  (addition)
O/C(=N\CCF)c1cnc[nH]1	59	-9  (addition)
O=C=N[C@H](CF)[C@H]1C=NCN1	68	4  (addition)
O[C]N(CCF)C1C=NC=N1	77	49  (addition)

* * *

Start: C=CCCN=C=O.c1c[nH]cn1
C=CCCN1C(=O)[C@H]2C=N[C@@H]1N2	44	12  ([4+2] cycloaddition)
C=CC/C=N/C(=O)C1CN=CN1	45	7  (addition)
C=CCC/N=C1/O[C@H]2C=N[C@@H]1N2	47	32  ([4+2] cycloaddition)
C=CCC/N=C(/O)n1ccnc1	52	1  (addition)

* * *

Start: C=CC(=C)C.CSCN=C=O
C=CC(C)(C)C(=O)/N=C\SC	40	-14  (addition)
CSC/N=C1\CC=C(C)CO1	44	-8  ([4+2] cycloaddition)
C=CC(=C)CN(C=O)CSC	65	-10  (addition)